Computed reactions, easiest found (gas phase, no zero-point energy; products apart; closed-shell steps only; from a machine-learned potential)

reaction, reaction energy, barrier (kcal/mol)
C=C/C(C[SiH3])=[O+]\C(C)=O >> CC1=[O+]CC=C(C[SiH3])O1  -4.7 ± 0.7  14.1 ± 0.6
C=CCN(CC)C(OC)ON >> C/C=N/C(OC)ON.C=CC  +10.9 ± 0.8  57.3 ± 0.8
CN[C@@H]1COC[C@H](C)C1 >> C=C(C)CC(CO)NC  +10.6 ± 0.6  83.7 ± 0.6
CN[C@@H]1COC[C@H](C)C1 >> CNC(C=O)CC(C)C  +3.1 ± 0.6  94.3 ± 2.1